Easiest reactions found, calculated (electronic energies, gas phase; reactants and products apart; closed-shell steps only; from a machine-learned potential)

**CC1OC(Br)=C1SC(=O)S**
- C/C=C(\SC(=O)S)C(=O)Br: activation energy 82 ± 3 kJ/mol; ΔE = -127 ± 3 kJ/mol  (ring opening)
- CC1OC(Br)=C1SC(O)=S: activation energy 137 ± 3 kJ/mol; ΔE = 20 ± 3 kJ/mol  ([1,3] hydrogen shift)
- CC1OC(Br)=C1S.O=C=S: activation energy 146 ± 3 kJ/mol; ΔE = -8 ± 3 kJ/mol
**C=CC(=C)OC.O/C=C/C(F)(F)F**
- C=C(OC)[C@@H](C)[C@@H](C=O)C(F)(F)F: activation energy 114 ± 4 kJ/mol; ΔE = -121 ± 4 kJ/mol  (addition)
- COC1=CC[C@@H](C(F)(F)F)[C@H](O)C1: activation energy 121 ± 4 kJ/mol; ΔE = -177 ± 4 kJ/mol  ([4+2] cycloaddition)
- C=C(OC)C(C)O/C=C/C(F)(F)F: activation energy 181 ± 4 kJ/mol; ΔE = -62 ± 4 kJ/mol  (addition)
- C=CC(CO/C=C/C(F)(F)F)OC: activation energy 280 ± 4 kJ/mol; ΔE = -30 ± 4 kJ/mol  (addition)
**CC(=O)N/C=C/O.c1ccoc1**
- C[C@@]1(N/C=C/O)O[C@@H]2C=C[C@H]1O2: activation energy 182 ± 4 kJ/mol; ΔE = 96 ± 4 kJ/mol  ([4+2] cycloaddition)
- C=C(N/C=C/O)OC1CC=CO1: activation energy 386 ± 4 kJ/mol; ΔE = 92 ± 4 kJ/mol  (addition)
**COC(=O)/C=C/O.[N-]=[N+]=N**
- COC(=O)[C@@H]1N=NN[C@H]1O: activation energy 97 ± 3 kJ/mol; ΔE = -80 ± 3 kJ/mol  ([3+2] cycloaddition)
- COC(=O)CC(O)N=[N+]=[N-]: activation energy 112 ± 3 kJ/mol; ΔE = -84 ± 3 kJ/mol  (addition)
**OCCCC/C(=C\F)NS**
- OCCCC/C(CF)=N\S: activation energy 232 ± 3 kJ/mol; ΔE = -39 ± 3 kJ/mol  ([1,3] hydrogen shift)
- C=CO.CC/C(=C\F)NS: activation energy 401 ± 9 kJ/mol; ΔE = 78 ± 3 kJ/mol
**C=C(C1=CCCC1)/C(S)=C\O**
- C/C(C1=CCCC1)=C(/S)C=O: activation energy 111 ± 3 kJ/mol; ΔE = -35 ± 3 kJ/mol  ([1,5] hydrogen shift)
- C/C(C1=CCCC1)=C1\SC1O: activation energy 182 ± 3 kJ/mol; ΔE = 12 ± 3 kJ/mol
**C=C(N)/C(Cl)=C/O**
- NC1=C(Cl)C(O)C1: activation energy 144 ± 2 kJ/mol; ΔE = 32 ± 2 kJ/mol  (ring closure (ring of 4))
- CC(=N)/C(Cl)=C/O: activation energy 251 ± 2 kJ/mol; ΔE = -23 ± 2 kJ/mol  ([1,3] hydrogen shift)
- C=C(N)C(Cl)[C]O: activation energy 277 ± 2 kJ/mol; ΔE = 190 ± 2 kJ/mol  ([1,2] hydrogen shift)
- C=C([NH3+])/C(Cl)=C/[O-]: activation energy 284 ± 2 kJ/mol; ΔE = 163 ± 2 kJ/mol  ([1,5] hydrogen shift)
- N=C1CC1(Cl)CO: activation energy 313 ± 9 kJ/mol; ΔE = 114 ± 2 kJ/mol
- C/C(N)=C(/Cl)C=O: activation energy 319 ± 2 kJ/mol; ΔE = -54 ± 2 kJ/mol  ([1,5] hydrogen shift)
- N=C1C[C@@H](O)[C@H]1Cl: activation energy 357 ± 2 kJ/mol; ΔE = 34 ± 2 kJ/mol
**CCNS[C@@]1(C)O[C@@H]1OS**
- CCNSC(C)(C=O)OS: activation energy 133 ± 3 kJ/mol; ΔE = -64 ± 3 kJ/mol
- C=C(SNCC)C(O)OS: activation energy 189 ± 3 kJ/mol; ΔE = -46 ± 3 kJ/mol
- C[C@@]1([C@H](O)OS)CCNS1: activation energy 258 ± 3 kJ/mol; ΔE = -135 ± 3 kJ/mol
**CO/C=C/O.NN**
- COC(CO)NN: activation energy 235 ± 2 kJ/mol; ΔE = -108 ± 2 kJ/mol  (addition)
**CCCCOCCN**
- C=CCC.NCCO: activation energy 303 ± 2 kJ/mol; ΔE = 58 ± 2 kJ/mol
- C=COCCCC.N: activation energy 319 ± 2 kJ/mol; ΔE = 41 ± 2 kJ/mol  (loss of ammonia)
- C=CN.CCCCO: activation energy 320 ± 2 kJ/mol; ΔE = 47 ± 2 kJ/mol
- C.C=CCOCCN: activation energy 410 ± 9 kJ/mol; ΔE = 93 ± 2 kJ/mol  (loss of methane)
- C=N.CCCCOC: activation energy 459 ± 2 kJ/mol; ΔE = 99 ± 2 kJ/mol
**CC/N=C(/N)CC[SiH3]**
- CCNC(=N)CC[SiH3]: activation energy 192 ± 2 kJ/mol; ΔE = -9 ± 2 kJ/mol  ([1,3] hydrogen shift)
- CCN=C=N.CC[SiH3]: activation energy 395 ± 2 kJ/mol; ΔE = 88 ± 2 kJ/mol
**N/C=C\O.O.S**
- NC(S)CO.O: activation energy 117 ± 2 kJ/mol; ΔE = -74 ± 2 kJ/mol